Computed reactant, transition state and product (electronic energies, gas phase; ±0.5 kcal/mol)

Nc1ccc(CBr)cc1.[NH4+] → N.[NH3+]c1ccc(CBr)cc1 (hydrogen transfer between molecules)

Start (Å)
C -3.33 -0.92 0.24
Br -3.87 -1.97 1.79
C -1.87 -0.63 0.30
C -1.40 0.52 0.95
C -0.04 0.77 1.06
C 0.87 -0.14 0.53
N 2.28 0.14 0.59
C 0.42 -1.28 -0.13
C -0.94 -1.52 -0.24
H -3.59 -1.52 -0.63
H -3.93 -0.02 0.26
H -2.11 1.21 1.39
H 0.31 1.65 1.59
H 2.82 -0.71 0.61
H 2.51 0.66 1.44
H 1.13 -1.99 -0.54
H -1.29 -2.42 -0.73
N 2.38 1.56 -1.68
H 2.46 0.99 -0.73
H 3.03 2.34 -1.70
H 1.43 1.92 -1.78
H 2.58 0.96 -2.48

Saddle point (Å), 0.5 kcal/mol above the start
C -3.36 -0.95 0.27
Br -3.88 -1.99 1.83
C -1.90 -0.65 0.32
C -1.44 0.50 0.96
C -0.08 0.77 1.05
C 0.82 -0.13 0.50
N 2.24 0.19 0.51
C 0.39 -1.27 -0.15
C -0.97 -1.53 -0.23
H -3.62 -1.55 -0.60
H -3.97 -0.05 0.29
H -2.15 1.19 1.41
H 0.27 1.66 1.55
H 2.80 -0.66 0.52
H 2.48 0.71 1.35
H 1.10 -1.98 -0.57
H -1.32 -2.43 -0.71
N 2.50 1.57 -1.66
H 2.46 0.91 -0.60
H 3.18 2.32 -1.62
H 1.59 1.99 -1.84
H 2.73 0.98 -2.46

Product (Å), -2.0 kcal/mol from the start
C -3.41 -0.98 0.31
Br -3.90 -2.03 1.88
C -1.95 -0.67 0.35
C -1.49 0.48 0.98
C -0.14 0.77 1.04
C 0.75 -0.13 0.47
N 2.19 0.18 0.50
C 0.33 -1.29 -0.16
C -1.03 -1.55 -0.21
H -3.68 -1.59 -0.55
H -4.02 -0.09 0.35
H -2.20 1.17 1.43
H 0.21 1.66 1.53
H 2.74 -0.67 0.50
H 2.43 0.71 1.34
H 1.04 -1.98 -0.59
H -1.37 -2.46 -0.69
N 2.69 1.67 -1.75
H 2.45 0.78 -0.38
H 3.41 2.38 -1.66
H 1.85 2.15 -2.03
H 2.97 1.10 -2.55

Changing bonds at start, saddle and product (Å; atoms numbered as listed): N18-H19 1.11, 1.25, 1.66; N7-H19 1.58, 1.35, 1.09


NCO[C@H]1O[C@@H]1P → NCOC(P)C=O

Start (Å)
N 1.42 -2.12 -1.69
C 1.28 -0.89 -1.00
O 0.06 -0.86 -0.22
C -0.07 0.31 0.47
O -0.56 1.43 -0.24
C -1.41 0.80 0.75
P -1.84 1.69 2.30
H 0.66 -2.26 -2.34
H 1.43 -2.90 -1.04
H 2.12 -0.75 -0.32
H 1.25 -0.07 -1.71
H 0.76 0.54 1.14
H -2.21 0.22 0.32
H -0.61 2.37 2.42
H -2.49 2.77 1.67

Saddle point (Å), 41.0 kcal/mol above the start
N 1.76 -2.14 -1.05
C 1.50 -1.23 -0.03
O 0.06 -0.84 0.04
C -0.24 0.40 0.01
O -1.65 1.76 -1.04
C -1.58 0.93 -0.04
P -1.56 1.71 1.85
H 1.59 -1.78 -1.98
H 1.31 -3.03 -0.93
H 1.70 -1.67 0.94
H 2.06 -0.31 -0.17
H 0.56 1.13 -0.15
H -2.37 0.17 0.12
H -0.67 2.75 1.48
H -2.70 2.45 1.47

Product (Å), -15.5 kcal/mol from the start
N 1.44 -2.35 -0.17
C 1.27 -0.97 0.07
O -0.03 -0.52 -0.33
C -0.25 0.85 -0.08
O -1.57 2.41 -1.33
C -1.41 1.28 -0.94
P -0.67 1.12 1.73
H 1.31 -2.57 -1.15
H 0.78 -2.90 0.37
H 1.41 -0.76 1.13
H 2.01 -0.40 -0.50
H 0.62 1.46 -0.33
H -2.12 0.47 -1.17
H -0.98 2.49 1.60
H -2.02 0.70 1.62

Changing bonds at start, saddle and product (Å; atoms numbered as listed): C4-O5 1.42, 2.22, 2.39; C6-P7 1.83, 2.04, 2.78; C4-P7 2.89, 2.62, 1.88


CP(C)CBr → CCP(C)Br

Start (Å)
C -0.14 1.11 -1.14
Br -0.74 2.90 -0.68
P -0.93 -0.14 -0.04
C 0.07 -1.58 -0.59
C -0.04 0.25 1.51
H -0.43 0.95 -2.17
H 0.94 1.12 -1.06
H -0.11 -2.41 0.09
H 1.14 -1.36 -0.60
H -0.24 -1.89 -1.59
H -0.28 -0.50 2.26
H 1.04 0.27 1.37
H -0.37 1.22 1.89

Saddle point (Å), 57.7 kcal/mol above the start
C 0.13 0.64 -1.15
Br -1.04 2.90 -0.38
P -1.04 0.15 -0.02
C 0.14 -1.43 -0.80
C -0.15 0.30 1.56
H -0.11 0.62 -2.21
H 1.12 0.97 -0.87
H 0.10 -1.99 0.13
H 1.18 -1.35 -1.09
H -0.45 -1.90 -1.58
H -0.29 -0.61 2.14
H 0.91 0.50 1.42
H -0.59 1.14 2.11

Product (Å), -17.3 kcal/mol from the start
C 0.22 0.15 -1.08
Br -1.15 2.81 -0.26
P -1.22 0.59 -0.02
C 0.51 -1.35 -1.02
C -0.43 0.46 1.63
H -0.04 0.44 -2.10
H 1.09 0.74 -0.78
H 0.80 -1.65 -0.01
H 1.33 -1.60 -1.69
H -0.36 -1.93 -1.31
H -0.27 -0.59 1.85
H 0.52 0.99 1.67
H -1.11 0.87 2.38

Changing bonds at start, saddle and product (Å; atoms numbered as listed): C1-Br2 1.94, 2.65, 3.10; P3-C4 1.84, 2.12, 2.78; C1-C4 2.75, 2.10, 1.53; Br2-P3 3.11, 2.77, 2.24